Calculated relative energies of isomers, kcal/mol (electronic energies, gas phase; best shapes found; ±0.6 kcal/mol)

isomer,energy
C=CCC(=C=O)P(C)C,0
C=CC/C(=P/C)C(C)=O,4
C=C/C=C(\[C]O)P(C)C,49

---

isomer,energy
COC1=NN(C)COC1CO,0
COC1=NN(C)C1(CO)OC,28
C=NN/C(OC)=C(/CO)OC,29
C/N=N/C(OC)=C(/CO)OC,30

---

isomer,energy
O=C=CCC(F)(F)F,0
O=C/C=C\C(F)(F)F,6
O=C(F)C1CC1(F)F,9
O=C=CC(F)(F)CF,14
OC#CCC(F)(F)F,30
OC1=CC1C(F)(F)F,40

---

isomer,energy
C[C@@H]1CC(=O)C[C@@]1(N)O,0
CC(C)C1(N)CC(=O)O1,2
CC(C)C(N)(O)C=C=O,22